Calculated barriers (gas phase, electronic energies; relative to separate molecules; closed-shell steps only)

reaction, barrier (kJ/mol)
C=C(NC)N(C)OC>>C/N=C(\C)NC.C=O  136 ± 2
C=C(NC)N(C)OC>>C=NC(=C)NC.CO  225 ± 2
C=C(NC)N(C)OC>>CC/C(NC)=[N+](/C)[O-]  232 ± 2
C=C(NC)N(C)OC>>C/N=C(/C)N(C)OC  235 ± 2
CN(O)C(C)(F)Cl>>C=C(F)N(C)O.Cl  155 ± 2
CN(O)C(C)(F)Cl>>C=NC(C)(F)Cl.O  282 ± 2
CN(O)C(C)(F)Cl>>C=C(F)N(C)Cl.O  343 ± 2
C=CC(=C)C(=C)OC=O>>C=C(OC=O)C1=CCC1  178 ± 2
C=CC(=C)C(=C)OC=O>>C=C=C(C=C)COC=O  223 ± 2
C=CC(=C)C(=C)OC=O>>C#CC(=C)C=C.O=CO  249 ± 2
C=CC(=C)C(=C)OC=O>>C=C=C(C)C=C.O=C=O  257 ± 2
C=CC(=C)C(=C)OC=O>>C=CC(=C)C(=C)O.[C-]#[O+]  266 ± 2
C=CC(=C)C(=C)OC=O>>C=C1OC2CC=C1CO2  269 ± 2
C=CC(=C)C(=C)OC=O>>C=C1OC(=O)C/C1=C\C  293 ± 2
CCNCCS.S=C1C2=C(B2)ON1Cl>>CC(Bc1cc(=S)n(Cl)o1)NCCS  154 ± 4
CC1=CC[C@@H]([C@H](N)O)P(O)S1>>CC1=CCC(C=O)P(O)S1.N  177 ± 3
CC1=CC[C@@H]([C@H](N)O)P(O)S1>>CC1=CCCP(O)S1.N=CO  362 ± 3
C=COC(=S)NC1CCC1>>C=CO/C(S)=N\C1CCC1  202 ± 3
C=COC(=S)NC1CCC1>>CC=O.S=C=NC1CCC1  204 ± 3
C=COC(=S)NC1CCC1>>C#C.OC(=S)NC1CCC1  346 ± 3
C=COC(=S)NC1CCC1>>C=COC(=S)/N=C/CCC  358 ± 3
C=COC(=S)NC1CCC1>>C1=CCC1.C=COC(N)=S  371 ± 3
C=C(C)[C@@H]1C[C@H]1CS>>C=C(C)CCC1CS1  250 ± 2
C=C(C)[C@@H]1C[C@H]1CS>>C=C(C=C(C)C)CS  265 ± 9
C=C(C)[C@@H]1C[C@H]1CS>>C=C(C)C1CCCS1  279 ± 3
C=C(C)[C@@H]1C[C@H]1CS>>C=C(C)C1CC1.C=S  343 ± 2
C=C(C)[C@@H]1C[C@H]1CS>>C[C@@H]1CSC[C@@H]2C[C@H]21  366 ± 2
CC(S)C#CF.O=c1soc2csson12>>C[C@@H](C#CF)S[C@]12CSSON1C(=O)SO2  153 ± 5
CC(S)C#CF.O=c1soc2csson12>>CC(S)=C=C(F)OC1SOc2csson21  183 ± 5
CC(C)C(CN)(CCl)OCN>>C=N.CC(C)C(O)(CN)CCl  218 ± 3
CC(C)C(CN)(CCl)OCN>>CC(C)CC(Cl)(CN)OCN  222 ± 3
CC(C)C(CN)(CCl)OCN>>CC(C)=C(CN)CCl.NCO  268 ± 3
CC(C)C(CN)(CCl)OCN>>CC(C)/C(=C/Cl)CN.NCO  290 ± 3
CC(C)C(CN)(CCl)OCN>>CC(C)/C(=C\Cl)CN.NCO  306 ± 3
CC(C)C(CN)(CCl)OCN>>C=O.CC(C)C(N)(CN)CCl  310 ± 3
CC(C)C(CN)(CCl)OCN>>CC(C)C(CN)CCl.NC=O  371 ± 9
[BH3-]C(C#[O+])Cc1ccc(N)cc1>>B[C@@H]1C[C@H]2C=CC(N)=C[C@H]2C1=O  236 ± 4
O[SiH2]/C(O)=C\CCl>>C=C/C(O)=[SiH]/O.Cl  196 ± 2
O[SiH2]/C(O)=C\CCl>>OC1(CCCl)O[SiH2]1  234 ± 2
O[SiH2]/C(O)=C\CCl>>O=C(CCCl)[SiH2]O  246 ± 2
O[SiH2]/C(O)=C\CCl>>O[SiH]1O/C1=C/CCl.[H][H]  270 ± 2
CNC(=C=C(N)OC)C=O>>C[NH2+]C(=C=C([NH-])OC)C=O  110 ± 3
CNC(=C=C(N)OC)C=O>>C/N=C1\C(=C(\N)OC)C1O  218 ± 3
CNC(=C=C(N)OC)C=O>>CN/C(C=O)=C(/C)C(N)=O  225 ± 3
CNC(=C=C(N)OC)C=O>>C/N=C(C=O)/C=C(\N)OC  238 ± 3